Computed activation energies (gas phase, no zero-point energy; relative to separate molecules)

reaction, barrier (kcal/mol)
C=CC(=C)C.O=C(O)CS -> C=C(C)CCOC(=O)CS | 37 ± 1
C=CC(=C)C.O=C(O)CS -> C=C(C)C(C)OC(=O)CS | 44 ± 1
C=CC(=C)C.O=C(O)CS -> C=C=C(C)CC(O)(O)CS | 51 ± 1
C=CC(=C)C.OB(O)CS -> CC(C)=CCSCB(O)O | 39 ± 1
C=CC(=C)C.OB(O)CS -> C=C(C)C(C)[SH+]C=[B-](O)O | 43 ± 1
C=CC(=C)C.OB(O)CS -> C=CC(C)(C)C(S)B(O)O | 48 ± 2
C=CC(=C)C.OB(O)CS -> C=C(C)C(CCS)B(O)O | 57 ± 1
C=CC(=C)C.OB(O)CS -> C=CC(C)(CCS)B(O)O | 57 ± 1
C=CC(=C)C.OB(O)CS -> C=C(C)CCOB(O)CS | 61 ± 1
C=CC(=C)C.O=CCS -> CC1=CCOC(CS)C1 | 27 ± 1
C=CC(=C)C.O=CCS -> CC(C)=CCSCC=O | 28 ± 1
C=CC(=C)C.O=CCS -> C=CC(=C)CC(O)CS | 29 ± 1
C=CC(=C)C.O=CCS -> CC1=CCC(CS)OC1 | 29 ± 1
C=CC(=C)C.O=CCS -> C=C(C)C(C)O/C=C/S | 38 ± 1
C=CC(=C)C.O=CCS -> C=C=C(C)CC(O)CS | 38 ± 1
C=CC(=C)C.O=CCS -> CC(C)=CCC(=O)CS | 41 ± 1